Calculated start, saddle point and product (gas phase, no zero-point energy; ±2 kJ/mol)

C=CC(=C)C(C)(N)O → C=CC(=C)C(C)=O.N (loss of ammonia)

Reactant (Å):
C 1.074 -1.238 1.611
C 0.605 0.016 1.627
C -0.031 0.786 0.551
C -0.492 2.011 0.837
C -0.197 0.212 -0.853
C -1.202 -0.935 -0.855
N 1.117 -0.121 -1.378
O -0.757 1.169 -1.734
H 1.514 -1.660 2.502
H 1.028 -1.879 0.743
H 0.690 0.565 2.559
H -0.988 2.611 0.090
H -0.386 2.416 1.834
H -1.258 -1.355 -1.859
H -2.185 -0.556 -0.584
H -0.923 -1.714 -0.151
H 1.735 -0.483 -0.668
H 1.045 -0.797 -2.127
H -0.015 1.710 -2.021

Transition state (Å), 160 kJ/mol above it:
C 1.091 -1.259 1.470
C 0.555 -0.042 1.637
C -0.122 0.790 0.642
C -0.545 2.017 0.971
C -0.369 0.321 -0.787
C -1.289 -0.890 -0.863
N 1.026 -0.007 -1.437
O -0.694 1.299 -1.665
H 1.587 -1.755 2.290
H 1.042 -1.800 0.535
H 0.646 0.417 2.615
H -1.013 2.636 0.220
H -0.419 2.395 1.977
H -1.328 -1.243 -1.893
H -2.286 -0.547 -0.592
H -1.007 -1.702 -0.195
H 1.833 0.149 -0.843
H 1.085 -0.909 -1.895
H 0.581 0.883 -2.063

Product (Å), at +11 kJ/mol:
C 1.028 -0.837 1.519
C 0.226 0.184 1.844
C -0.517 1.005 0.888
C -1.063 2.178 1.241
C -0.715 0.545 -0.530
C -1.432 -0.763 -0.734
N 1.835 -0.876 -1.971
O -0.383 1.247 -1.463
H 1.573 -1.365 2.288
H 1.180 -1.150 0.493
H 0.139 0.486 2.881
H -1.583 2.789 0.517
H -0.991 2.541 2.257
H -1.383 -1.050 -1.780
H -2.474 -0.622 -0.444
H -1.020 -1.545 -0.104
H 2.592 -0.274 -1.675
H 2.209 -1.471 -2.698
H 1.151 -0.266 -2.403

Changing bonds at start, saddle and product (Å; atoms numbered as listed): C5–N7 1.45, 1.57, 3.26; O8–H19 0.96, 1.40, 2.35; N7–H19 2.25, 1.18, 1.01